Isomers by computed energy, kJ/mol (gas phase, electronic energies; best shapes found; ±2 kJ/mol)

isomer,energy
CCC1=NSCC(O)=C1CC,0
CCC1=C(CC)C(O)C(S)=N1,2
CCC1=NSC=C(O)C1CC,4
CCC(=N/C=S)/C(=C/O)CC,66
CCC1=C(CC)N2S[C@H]2[C@@H]1O,79

isomer,energy
N=C1C=C(F)OC1=O,0
O=C(F)[C@H]1[C@@H]2C(=O)N12,155
O=C=C1NC1C(=O)F,170

isomer,energy
CC(=O)C(Br)OC=N,0
C/C(O)=C(/Br)OC=N,46
C=C(O)[C@]1(Br)O[C@@H]1N,88
[CH]NC(C)(O)C(=O)Br,137

isomer,energy
CCC(=O)N(O)CN,0
CC/C(=N\O)OCN,36
CC/C(=[NH+]\[O-])OCN,117

isomer,energy
CC1=CCOBC1C,0
BO/C(C)=C(/C)C=C,102
C=C1[BH2-][OH+]CC=C1C,192
CC1=CC[O+]2[BH2-]C12C,196

isomer,energy
CC(=C=O)C(C)=C=NCCN,0
C/C(C=O)=C(\C)C1=NC1CN,9
CC(=C=O)C(C)C#[N+][CH-]CN,95
C=C(C#[N+]CCN)/C(C)=C/[O-],102